Calculated start, saddle point and product (gas phase, electronic energies; machine-learned potential, ±0.5 kcal/mol)

CC#CC1CS1.[Cl-] → CC(Cl)=C=CC[S-]

Reactant (Å):
C 1.59 -1.56 1.37
S 2.01 -0.20 2.50
C 1.73 -0.26 0.67
C 0.58 0.39 0.12
C -0.40 0.87 -0.39
C -1.59 1.43 -1.02
H 0.59 -1.94 1.47
H 2.37 -2.30 1.23
H 2.66 -0.12 0.13
H -2.17 0.66 -1.55
H -1.32 2.20 -1.74
H -2.24 1.88 -0.27
Cl -3.71 -0.63 -2.82

Transition state (Å), 21 kcal/mol above it:
C 1.62 -1.49 1.09
S 2.15 -0.31 2.37
C 1.47 -0.36 0.17
C 0.28 0.17 -0.21
C -0.80 0.55 -0.71
C -1.96 1.44 -0.57
H 0.68 -1.99 1.32
H 2.40 -2.20 0.82
H 2.38 0.02 -0.26
H -2.88 0.86 -0.57
H -2.02 2.13 -1.41
H -1.87 1.99 0.36
Cl -1.35 -0.39 -2.70

Product (Å), at 9 kcal/mol:
C 1.51 -1.22 1.21
S 1.95 -0.24 2.68
C 1.41 -0.28 0.04
C 0.31 -0.04 -0.63
C -0.84 0.28 -1.14
C -1.82 1.28 -0.59
H 0.56 -1.74 1.33
H 2.28 -1.97 1.00
H 2.32 0.27 -0.19
H -2.77 0.79 -0.37
H -2.01 2.07 -1.32
H -1.41 1.71 0.32
Cl -1.42 -0.50 -2.63

Bond lengths, start to saddle to product (Å; atoms in order): S2–C3 1.84, 2.30, 2.69; C5–Cl13 4.37, 2.26, 1.78